Calculated reaction energies (gas phase, electronic energies; products apart; ±0.6 kcal/mol)

reaction, reaction energy (kcal/mol)
CC(Cl)S[Si](C)(C)[SiH2]S>>CC1S[SiH2][Si](C)(C)S1.Cl,2
CC(Cl)S[Si](C)(C)[SiH2]S>>C=CS[Si](C)(C)[SiH2]S.Cl,19
CC(Cl)S[Si](C)(C)[SiH2]S>>CC(=S)Cl.C[SiH](C)[SiH2]S,43
CC(Cl)S[Si](C)(C)[SiH2]S>>C=CCl.C[Si](C)(S)[SiH2]S,23
CC(Cl)S[Si](C)(C)[SiH2]S>>CC(Cl)[Si](C)(C)S[SiH2]S,-27